Isomers, calculated energies in kcal/mol (gas phase, electronic energies; best shapes found; from a machine-learned potential)

isomer,energy
CC(=O)C/C=C/C(C)(C)C,0.0
CC(C)(C)/C=C/C=C/CO,13.8 ± 0.4
CC(C)(C)/C=C/CC1CO1,28.5 ± 0.4

isomer,energy
CC1=NC(Cl)=C(Br)C(C)C1,0.0
C[C@H]1C[C@](C)(Cl)[C@@]1(Br)C#N,5.5 ± 0.7
C[C@H]1C[C@](C)(Cl)N=C=C1Br,42.1 ± 0.7
C=CCC(C)(Cl)NC#CBr,51.3 ± 0.7

isomer,energy
CCC1C=NCC1(C)C,0.0
C=NCC(C)C=C(C)C,21.0 ± 0.6
C=NCC(C)(C)/C=C/C,21.2 ± 0.6
C=N[C@H]1[C@H](CC)C1(C)C,25.7 ± 0.6

isomer,energy
ClCC1=CCC=CO1,0.0
C#CCCC(=O)CCl,19.1 ± 0.6
C#CC/C=C(\O)CCl,27.7 ± 0.6
C#CCC/C(O)=C\Cl,28.6 ± 0.6
C=C=COC(=C)CCl,40.3 ± 0.6
ClCC1CC=C=CO1,45.3 ± 0.6
OC1(CCl)C=C=CC1,59.1 ± 2.1

isomer,energy
C[C@]1(O)C[C@@H](N)C[C@H]1O,0.0
CC(CC=N)C(C)(O)O,5.3 ± 0.6
CC(O)(O)[C@@H]1C[C@H](N)C1,11.1 ± 0.6

isomer,energy
C=CC(=O)Cc1ccc(Cl)cc1,0.0
O=C1C=C2C=CC(Cl)=CC2CC1,3.4 ± 0.8
C[C@H]1C(=O)[C@H]1c1ccc(Cl)cc1,22.2 ± 0.8
O=C1CC2=C[C@H]3C[C@@H]1[C@@H]2C=C3Cl,26.7 ± 0.9
C=C1C=CC(Cl)=CC1CC=C=O,34.2 ± 0.8
ClC1=CC=C2CC3=CC[C@H]1[C@H]2O3,53.8 ± 0.9
O=C1CC2=C[C@H]3C(Cl)=C[C@@H]2C[C@@H]13,56.6 ± 0.8